[R]c1cc(=O)[nH]c(=O)[nH]1 ([1,3] hydrogen shift): computed barriers for 24 substituents R (electronic energies, gas phase; lowest routes found; machine-learned potential, ±0.03 eV)

R = amino: Nc1cc(=O)[nH]c(=O)[nH]1 → Nc1cc(O)nc(=O)[nH]1

barrier, eV
O=c1cc(C(F)(F)F)[nH]c(=O)[nH]1 → O=c1nc(O)cc(C(F)(F)F)[nH]1: 1.96
C#Cc1cc(=O)[nH]c(=O)[nH]1 → C#Cc1cc(O)nc(=O)[nH]1: 1.93
COCc1cc(=O)[nH]c(=O)[nH]1 → COCc1cc(O)nc(=O)[nH]1: 1.93
O=c1cc(CO)[nH]c(=O)[nH]1 → O=c1nc(O)cc(CO)[nH]1: 1.92
O=c1cc(Br)[nH]c(=O)[nH]1 → O=c1nc(O)cc(Br)[nH]1: 1.92
O=c1cc(Cl)[nH]c(=O)[nH]1 → O=c1nc(O)cc(Cl)[nH]1: 1.92
Nc1cc(=O)[nH]c(=O)[nH]1 → Nc1cc(O)nc(=O)[nH]1: 1.85
CC(=O)c1cc(=O)[nH]c(=O)[nH]1 → CC(=O)c1cc(O)nc(=O)[nH]1: 2.15
N#CCc1cc(=O)[nH]c(=O)[nH]1 → N#CCc1cc(O)nc(=O)[nH]1: 1.94
O=c1cc(OC(F)(F)F)[nH]c(=O)[nH]1 → O=c1nc(O)cc(OC(F)(F)F)[nH]1: 1.99
O=c1cc(F)[nH]c(=O)[nH]1 → O=c1nc(O)cc(F)[nH]1: 1.90
O=c1cc(C(F)F)[nH]c(=O)[nH]1 → O=c1nc(O)cc(C(F)F)[nH]1: 1.97
CCc1cc(=O)[nH]c(=O)[nH]1 → CCc1cc(O)nc(=O)[nH]1: 1.91
COc1cc(=O)[nH]c(=O)[nH]1 → COc1cc(O)nc(=O)[nH]1: 1.88
O=c1cc(S)[nH]c(=O)[nH]1 → O=c1nc(O)cc(S)[nH]1: 1.90
O=c1cc(CCl)[nH]c(=O)[nH]1 → O=c1nc(O)cc(CCl)[nH]1: 1.94
O=Cc1cc(=O)[nH]c(=O)[nH]1 → O=Cc1cc(O)nc(=O)[nH]1: 2.15
CC(C)c1cc(=O)[nH]c(=O)[nH]1 → CC(C)c1cc(O)nc(=O)[nH]1: 1.91
CSc1cc(=O)[nH]c(=O)[nH]1 → CSc1cc(O)nc(=O)[nH]1: 1.90
O=c1cc[nH]c(=O)[nH]1 → O=c1nc(O)cc[nH]1: 1.92
Cc1cc(=O)[nH]c(=O)[nH]1 → Cc1cc(O)nc(=O)[nH]1: 1.91
O=c1cc(B(O)O)[nH]c(=O)[nH]1 → O=c1nc(O)cc(B(O)O)[nH]1: 2.02
O=c1cc(O)[nH]c(=O)[nH]1 → O=c1nc(O)cc(O)[nH]1: 2.03
NC(=O)c1cc(=O)[nH]c(=O)[nH]1 → NC(=O)c1cc(O)nc(=O)[nH]1: 1.96